Lowest calculated barriers found (gas phase, no zero-point energy; relative to separate molecules; from a machine-learned potential)

# C=NCNN=S.CC(C)(N)S
→ C=NCNN(S)SC(C)(C)N: energy change 1 ± 3 kJ/mol, barrier 150 ± 3 kJ/mol  (addition)
→ C=NCN[NH+]([S-])SC(C)(C)N: energy change 44 ± 3 kJ/mol, barrier 154 ± 9 kJ/mol  (addition)
→ CN(CNN=S)SC(C)(C)N: energy change -59 ± 3 kJ/mol, barrier 324 ± 3 kJ/mol  (addition)